[1,3] hydrogen shift: 13 computed examples (gas phase, no zero-point energy; closed-shell steps only; from a machine-learned potential)

(reaction energy, barrier; kcal/mol)
N[C@@H]1CN(N)[C@@H](F)O1>>N[C@@H]1[CH-]N([NH3+])[C@@H](F)O1  +71.7 ± 0.6  73.0 ± 0.6
BC(=O)OC1[C@@H](C)[C@@H]1C>>B=C(O)OC1[C@@H](C)[C@@H]1C  +49.4 ± 0.6  84.4 ± 2.1
C/C(O)=C/C(S)CS>>CC(=O)CC(S)CS  -9.7 ± 0.6  64.8 ± 0.6
N#CCC(=O)/C=C(\[O-])CCl>>N#C/C=C(\[O-])CC(=O)CCl  +4.9 ± 0.7  58.5 ± 0.7
O=C(S)SC1CCC1=O>>O=C1CCC1SC(O)=S  +6.8 ± 0.6  34.0 ± 0.6
C#CC(Br)C[O-]>>[CH-]=C=C(Br)CO  +1.4 ± 0.4  27.8 ± 0.4
CC/C=N/C(C)C(C)=O>>C=C(O)C(C)/N=C/CC  +9.6 ± 0.6  71.1 ± 0.6
CC/C=C(/NC)SC>>CC/C=C(/[N-]C)[SH+]C  +57.8 ± 0.6  61.1 ± 0.6
O=[N+]([O-])C(Br)C[O-]>>[O-][N+]([O-])=C(Br)CO  -14.8 ± 0.5  27.2 ± 0.5
C[C@H](C=S)[C@@H](C)CCNN>>C/C(=C/S)C(C)CCNN  -2.5 ± 0.7  62.4 ± 0.7
CCC(=O)CC(Cl)CO>>C/C=C(\O)CC(Cl)CO  +11.0 ± 0.6  75.7 ± 0.6
[O-]CC(Br)Br>>OC[C-](Br)Br  +6.5 ± 0.4  27.9 ± 0.3
C=C1C=C(S)N1>>C=C1C=C([S-])[NH2+]1  +3.0 ± 0.4  39.4 ± 0.4